[R]CC#N with fluoride (hydrogen transfer between molecules): computed barriers for 5 substituents R (electronic energies, gas phase; relative to the pair in contact; products in contact; lowest routes found; machine-learned potential, ±0.6 kcal/mol)

R = 4-pyridyl: N#CCc1ccncc1.[F-] → F.N#C[CH-]c1ccncc1

| R | barrier (kcal/mol) | reaction energy (kcal/mol) |
|---|---|---|
| 4-nitrophenyl | 0 | -11 |
| 4-pyridyl | 0 | -8 |
| dimethylphosphino | 0 | -1 |
| trimethylsilyl | 1 | 0 |
| 2-furyl | 9 | -2 |